Isomers, calculated energies in kcal/mol (electronic energies, gas phase; best shapes found; from a machine-learned potential)

C/C=N/[C@H]1CN=C(N)[C@H]1C < C=CN[C@H]1CN=C(N)[C@H]1C < C=CN[C@H]1CNC(=N)[C@H]1C < C=C/N=C/C/N=C(/N)CC < C=C/N=C/C(C)/C(N)=N\C < C=C[N-][C@H]1CNC(=[NH2+])[C@H]1C
0.0, 4.5 ± 0.7, 6.6 ± 0.7, 21.1 ± 0.7, 22.3 ± 0.7, 52.3 ± 0.7

CNCC1=CCC(=O)N1 < CNCc1ccc(O)[nH]1 < CNCC1=CCC(O)=N1 < CNC/C(N)=C/C=C=O < C=C/C(CNC)=N\C=O < CNCC(=N)/C=C\C=O < CNCC1=[NH+]C([O-])=CC1 < CN1CC2=CCC1(O)N2
0.0, 9.1 ± 0.6, 13.1 ± 0.6, 30.3 ± 0.6, 30.5 ± 0.6, 31.6 ± 0.7, 33.4 ± 0.6, 70.7 ± 0.6

CC(=O)N(CN)CF < C/C(=N\CF)OCN < C=C(O)N(CN)CF < CC1(O)NCN1CF
0.0, 14.8 ± 0.6, 22.6 ± 0.6, 29.8 ± 0.6

CC/C(=C\O)c1ccc(C)s1 < CCC(=C=C/C=C(/C)S)C=O < CCC=C=C/C=C(/C)SC=O < CCC1=C=CC=C(C)SC1O < CCC1=C2C=C[C@H](C)S[C@@]21O
0.0, 36.1 ± 0.8, 37.2 ± 0.8, 42.4 ± 0.8, 53.9 ± 0.8

C=C(CC)NC(=O)COCF < C[C@H]1N=C(COCF)O[C@H]1C < CC/C(C)=N\C(=O)COCF
0.0, 0.7 ± 0.8, 1.1 ± 0.8

C=C(C=S)N=C=O < CC(=C=S)N=C=O < O=C=NC1=C(S)C1 < O=C/N=C1C=C\1S < O=C/N=C1/CC1=S < O=C1CC(S)=C=N1 < O=C1NC12CC2=S < OC1=NC12CC2=S
0.0, 10.6 ± 0.5, 38.4 ± 0.5, 44.3 ± 0.5, 55.1 ± 0.5, 60.0 ± 2.1, 65.4 ± 0.5, 74.8 ± 0.5

C=C[C@]12C=CN(S)[C@H](C1)OC2 < C=CC1=CC=[N+]([S-])C(OC)C1 < C=CC1=C[C]N(S)C(OC)C1 < C=CC1=C=CN(S)C(OC)C1 < C/C=C1/C2=CN(S)[C@H](OC)[C@@H]21
0.0, 6.7 ± 0.8, 48.7 ± 0.8, 51.8 ± 0.8, 67.9 ± 0.8

CCC1C=C(C)CP1 < CC/C=C/C1(C)CP1 < C=C(C)/C(P)=C/CC < CCC=C=C(C)CP
0.0, 18.7 ± 0.6, 22.8 ± 0.6, 34.3 ± 0.6

CCC1(F)CNCC1=O < C=NCC(=O)C(F)CC < CC/C(F)=C1/CNCO1 < C=NC/C(O)=C(\F)CC < C=[NH+][CH-]/C(O)=C(\F)CC
0.0, 15.6 ± 0.6, 16.3 ± 0.6, 22.9 ± 0.6, 47.8 ± 0.6

C=C1C=C(CC)OC1 < C#CC(C)C(=O)CC < C#C/C=C(/CC)OC < C=C=C/C(=C\C)OC < C=C=CC1(OC)CC1
0.0, 16.6 ± 0.3, 36.1 ± 0.3, 36.5 ± 0.3, 48.3 ± 0.3